Calculated relative energies of isomers, kcal/mol (gas phase, electronic energies; best shapes found; ±0.7 kcal/mol)

| isomer | energy |
|---|---|
| CC(Cl)C(=O)C=N | 0.0 |
| CC(Cl)C1=CNO1 | 59.6 |
| C[C@@H](Cl)[C@H]1[C]NO1 | 87.3 |

| isomer | energy |
|---|---|
| CCSC(CC)NC | 0.0 |
| CCC([S-])[NH+](C)CC | 18.8 |
| C[CH-]C([NH2+]C)SCC | 71.7 |

| isomer | energy |
|---|---|
| C[C@@]1([C@H](F)CF)CS1 | 0.0 |
| C/C(=C/S)C(F)CF | 3.8 |
| C/C(CS)=C(/F)CF | 4.7 |
| C=C(CS)C(F)CF | 6.3 |

| isomer | energy |
|---|---|
| C=CC(=O)/C(=C/N)C(C)=O | 0.0 |
| C=C1C(=O)[C@@H](C(C)=O)[C@H]1N | 19.9 |
| C=C=C(O)/C(=C/N)C(C)=O | 27.6 |
| C=C=C(O)/C(C=N)=C(\C)O | 33.8 |
| C#C/C(O)=C(/CN)C(C)=O | 34.4 |
| CC(=O)C1(C=N)C(C)=C1O | 49.0 |

| isomer | energy |
|---|---|
| O=N/C=C1\CCCO1 | 0.0 |
| [O-][N+]#CC1CCCO1 | 6.5 |
| O=NC#CCCCO | 43.8 |

| isomer | energy |
|---|---|
| C=CNC(=S)C(C=O)NN=C | 0.0 |
| C=C/N=C1\SOCC1NN=C | 22.8 |
| C=C/N=C1\SOCC1/N=N/C | 23.8 |
| C=CN1CNNC2=C1SOC2 | 25.0 |
| C=NN[C@@H]1COS[C@@]12CC=N2 | 36.9 |

| isomer | energy |
|---|---|
| C[C@@H]1C[C@H]2OC=C[C@H]2[N+](=O)O1 | 0.0 |
| CC(C)C1([N+](=O)[O-])C=CC=[O+]1 | 8.5 |
| CC(C)C1=[O+]C=CC1[N+](=O)[O-] | 13.1 |
| CC(C)C1=C([N+](=O)[O-])CC=[O+]1 | 16.8 |

| isomer | energy |
|---|---|
| C=C(/C=C/CC(C)=N)OC | 0.0 |
| C=C/C=C(/C/N=C/C)OC | 10.7 |
| C=C/C=C(/CNC=C)OC | 16.5 |
| COC1=C=CCC(C)NC1 | 26.0 |
| C=NC(C)CCC#COC | 37.0 |

| isomer | energy |
|---|---|
| C=C1C=[S+]C(=O)/C1=N/[O-] | 0.0 |
| O=NC(C(=O)S)=C1C=C1 | 25.4 |
| O=N[C@@H]1C(=O)S[C@@H]2C=C12 | 30.4 |
| O=C=C(N=O)C1=CC1S | 37.0 |

| isomer | energy |
|---|---|
| C=NCCC(F)=S | 0.0 |
| C=C(F)S/N=C/C | 8.8 |
| FC1=S=NCCC1 | 18.8 |
| C=C(F)SN1CC1 | 31.3 |